Calculated reactions, lowest barriers found (gas phase, no zero-point energy; reactants and products apart; from a machine-learned potential, ±0.03 eV)

{
  "reactant": "N#COCCl.O=C=C[SiH3]",
  "reactions_ev": [
    {
      "product": "O=C=C/C(=N\\[SiH3])OCCl",
      "barrier": 1.06,
      "reaction_energy": -1.64
    },
    {
      "product": "N=C(OC#C[SiH3])OCCl",
      "barrier": 1.56,
      "reaction_energy": 0.32,
      "type": "addition"
    },
    {
      "product": "C#N.O=C=C[SiH2]OCCl",
      "barrier": 1.79,
      "reaction_energy": -2.06
    }
  ]
}